Partners for NCC1=CCC1: lowest calculated barriers found (gas phase, electronic energies; reactants and products apart; from a machine-learned potential)

acetic acid: CC(=O)OC1(CN)CCC1, barrier 29.3 ± 0.7 kcal/mol, ΔE -21.0 ± 0.7 kcal/mol
vinyl alcohol: NCC1(CC=O)CCC1, barrier 27.3 ± 0.6 kcal/mol, ΔE -35.1 ± 0.6 kcal/mol
1,3-butadiene: NC[C@@]12CC=CC[C@@H]1CC2, barrier 23.1 ± 0.7 kcal/mol, ΔE -45.5 ± 0.7 kcal/mol
dimethylamine: CN(C)[C@@H]1CC[C@H]1CN, barrier 47.6 ± 0.6 kcal/mol, ΔE -25.1 ± 0.6 kcal/mol
methylborane: CBC1(CN)CCC1, barrier -5.8 ± 0.6 kcal/mol, ΔE -35.6 ± 0.6 kcal/mol
silane: [H][H].[SiH3]NCC1=CCC1, barrier 42.0 ± 0.5 kcal/mol, ΔE -6.0 ± 0.5 kcal/mol
methyl hydroperoxide: CO.[O-][NH2+]CC1=CCC1, barrier 39.1 ± 0.6 kcal/mol, ΔE -4.0 ± 0.6 kcal/mol
cyclopentadiene: NC[C@@]12CC[C@@H]1[C@H]1C=C[C@@H]2C1, barrier 19.3 ± 0.8 kcal/mol, ΔE -32.4 ± 0.8 kcal/mol
nitrone: CN1C[C@@H]2CC[C@]2(CN)O1, barrier 12.6 ± 0.7 kcal/mol, ΔE -41.6 ± 0.7 kcal/mol
ozone: NC[C@@]12CC[C@@H]1OOO2, barrier 0.9 ± 1.0 kcal/mol, ΔE -66.4 ± 1.2 kcal/mol
hydroxyborane: NC[C@@H]1CC[C@H]1BO, barrier 11.4 ± 0.6 kcal/mol, ΔE -40.3 ± 0.6 kcal/mol
formaldehyde oxide: NC[C@@]12CC[C@@H]1COO2, barrier -3.3 ± 0.7 kcal/mol, ΔE -74.7 ± 0.6 kcal/mol